Lowest calculated barriers found (electronic energies, gas phase; reactants and products apart; closed-shell steps only; machine-learned potential, ±3 kJ/mol)

Reactions of NC(O)(CCl)OC(O)O

| product | barrier (kJ/mol) | reaction energy (kJ/mol) | kind |
|---|---|---|---|
| NC(=O)CCl.O.O=CO | 117 | -15 |  |
| NC(=O)CCl.OC(O)O | 133 | -9 |  |
| N.O=C(CCl)OC(O)O | 142 | +3 | loss of ammonia |
| NC(O)(O)CCl.O=CO | 163 | -2 | loss of formic acid |
| N=C(O)CCl.OC(O)O | 186 | +42 |  |
| NC(O)(CCl)OC=O.O | 190 | +5 | loss of water |
| N=C(CCl)OC(O)O.O | 265 | +28 | loss of water |

* * *

Reactions of O=C/C=C1/CCNCS1

| product | barrier (kJ/mol) | reaction energy (kJ/mol) | kind |
|---|---|---|---|
| C=NCC/C(S)=C/C=O | 178 | +65 |  |
| C=NCCC(=S)CC=O | 190 | +75 |  |
| CNCCC(=S)C=C=O | 242 | +59 |  |
| C=NCSC(=C)CC=O | 251 | +95 |  |
| O/C=C\[C@]12CCN[C@H]1S2 | 269 | +9 |  |

* * *

Reactions of CC1=C(C)OC1.CNP1NN1

| product | barrier (kJ/mol) | reaction energy (kJ/mol) | kind |
|---|---|---|---|
| C[C@H]1CO[C@]1(C)N(C)P1NN1 | 183 | -98 | addition |